Easiest reactions found, calculated (gas phase, no zero-point energy; reactants and products apart; closed-shell steps only; from a machine-learned potential)

{"reactant": "OCCC(O)CF", "reactions_kj_mol": [{"product": "F.OC1CCOC1", "barrier": 268, "reaction_energy": 18, "error": 2, "type": "loss of hydrogen fluoride"}, {"product": "C=C(O)CCO.F", "barrier": 275, "reaction_energy": 25, "error": 2, "type": "loss of hydrogen fluoride"}, {"product": "O.OC/C=C/CF", "barrier": 307, "reaction_energy": 63, "error": 2, "type": "loss of water"}, {"product": "O.OCC/C=C/F", "barrier": 325, "reaction_energy": 57, "error": 2, "type": "loss of water"}, {"product": "CF.O=CCCO", "barrier": 382, "reaction_energy": 62, "error": 2, "type": "loss of fluoromethane"}, {"product": "C=O.CC(O)CF", "barrier": 399, "reaction_energy": 73, "error": 2, "type": "loss of formaldehyde"}, {"product": "CCO.O=CCF", "barrier": 400, "reaction_energy": 75, "error": 2, "type": "loss of ethanol"}, {"product": "C[C@@H](O)[C@H](O)CF", "barrier": 415, "reaction_energy": -20, "error": 2}]}

{"reactant": "C=C=Cc1cccs1.c1cc[nH]c1", "reactions_kj_mol": [{"product": "C=C1[C@@H]2C=C[C@@H](N2)[C@H]1c1cccs1", "barrier": 85, "reaction_energy": -57, "error": 4, "type": "[4+2] cycloaddition"}, {"product": "C=C1C=C2SC=C[C@@H]2[C@@H]2NC=C[C@H]12", "barrier": 130, "reaction_energy": -64, "error": 4, "type": "[4+2] cycloaddition"}, {"product": "C=C=C[C@@]1([C@H]2C=CN=C2)CC=CS1", "barrier": 236, "reaction_energy": 67, "error": 4, "type": "addition"}, {"product": "C=C=C[C@@H]1SC=C[C@H]1[C@H]1C=CN=C1", "barrier": 246, "reaction_energy": 69, "error": 4, "type": "addition"}]}

{"reactant": "CC1(/N=C\\Cl)C[SiH2]1", "reactions_kj_mol": [{"product": "[CH]/N=C(/C)C[SiH2]Cl", "barrier": 113, "reaction_energy": -80, "error": 2}, {"product": "C=C(C[SiH3])/N=C\\Cl", "barrier": 191, "reaction_energy": -50, "error": 2}, {"product": "C/C(C=[SiH2])=N/CCl", "barrier": 200, "reaction_energy": 21, "error": 9}]}

{"reactant": "CO[C@@H](C)C[C@H](CN)CO", "reactions_kj_mol": [{"product": "C/C=C\\C(CN)CO.CO", "barrier": 298, "reaction_energy": 76, "error": 3, "type": "loss of methanol"}, {"product": "C=C(CO)CC(C)OC.N", "barrier": 307, "reaction_energy": 49, "error": 3, "type": "loss of ammonia"}, {"product": "C=O.COC(C)CCCN", "barrier": 410, "reaction_energy": 84, "error": 3, "type": "loss of formaldehyde"}]}

{"reactant": "CC(=O)OC(O)CN", "reactions_kj_mol": [{"product": "CC(=O)O.NCC=O", "barrier": 101, "reaction_energy": 57, "error": 2, "type": "loss of acetic acid"}, {"product": "CC(=O)NCC(O)O", "barrier": 200, "reaction_energy": -19, "error": 2}, {"product": "CC(=O)O.N/C=C\\O", "barrier": 210, "reaction_energy": 75, "error": 2, "type": "loss of acetic acid"}, {"product": "C=C=O.NCC(O)O", "barrier": 334, "reaction_energy": 156, "error": 2, "type": "loss of ketene"}, {"product": "CC(=O)O/C=C\\N.O", "barrier": 350, "reaction_energy": 75, "error": 2, "type": "loss of water"}]}

{"reactant": "BC.C=C=CC(=C)C", "reactions_kj_mol": [{"product": "C=C(C)/C=C\\CBC", "barrier": -4, "reaction_energy": -180, "error": 2, "type": "addition"}, {"product": "C=C(C)/C=C(\\C)BC", "barrier": -2, "reaction_energy": -198, "error": 2, "type": "addition"}, {"product": "C=C(BC)C=C(C)C", "barrier": 52, "reaction_energy": -196, "error": 2, "type": "addition"}]}

{"reactant": "C#[N+][O-].C=C=CCOC", "reactions_kj_mol": [{"product": "C=C1C=NOC1COC", "barrier": 60, "reaction_energy": -255, "error": 3, "type": "[3+2] cycloaddition"}, {"product": "COC/C=C1\\CC=NO1", "barrier": 63, "reaction_energy": -252, "error": 3, "type": "[3+2] cycloaddition"}]}

{"reactant": "C=C=CCC(=O)O.C=CC(=C)C", "reactions_kj_mol": [{"product": "C=C1CC=C(C)CC1CC(=O)O", "barrier": 104, "reaction_energy": -239, "error": 2, "type": "[4+2] cycloaddition"}]}